[1,5] hydrogen shift, calculated (gas phase, electronic energies; closed-shell steps only; machine-learned potential)

(barrier, reaction energy; kcal/mol)
- C[C@@](S)(C=O)[C@]1(SS)CN=N1 → C[C@@](S)(C=O)[C@]1(S[S-])C[NH+]=N1: 23.3 ± 0.9, 15.3 ± 0.8
- C/C(C=N)=C(\S)CCN → CC(=C/N)/C(S)=C\CN: 30.9 ± 0.6, 2.8 ± 0.6
- CCC1=CN(C)C(S)C=C1Br → CC[C@@H]1C=[N+](C)[C@@H]([S-])C=C1Br: 32.5 ± 0.8, 21.9 ± 0.8
- C=C(C)OC1=CP1 → C[C-](C)/[O+]=C1C=P/1: 42.1 ± 0.5, 31.3 ± 2.1
- C=C=CC(=O)C(C)C → C#C/C=C(\O)C(C)C: 42.7 ± 0.3, 4.6 ± 0.3
- CC1=C(F)C=NC(Cl)C1 → CC1CC(Cl)=NC=C1F: 46.3 ± 0.6, -0.9 ± 0.6
- CC1CC=CC(S)=N1 → CC1C=CC=C(S)N1: 48.4 ± 0.6, 4.6 ± 0.6
- C=C=C1C=C(N=O)C1 → C=CC1=CC(N=O)=C1: 81.9 ± 2.1, 13.9 ± 2.1
- C=CC1=C(Cl)C(O)CSC1 → C/C=C1\CSCC(O)=C1Cl: 86.7 ± 0.7, -6.4 ± 0.7
- O=C(O)Cc1cccs1 → O=C(O)/C=C1/C=CCS1: 96.4 ± 0.7, 8.0 ± 0.6